Lowest calculated barriers found (gas phase, no zero-point energy; reactants and products apart; closed-shell steps only; ±0.6 kcal/mol)

product, barrier, reaction energy (kcal/mol)

# CC1(CN)C=CNC=N1
CC1(C[NH3+])C=C[N-]C=N1	34.9	32.5
CC1(/C=C\N)CNC=N1	53.1	1.4
C#N.C/C(=C\C=N)CN	53.7	28.8
C=N.CC1=CCNC=N1	57.5	26.0
C[C@@]12C=CN[C@@H](NC1)N2	61.4	2.8
C=N.CC1=NCNC=C1	64.5	28.1
C[C@@]1(CN)[C@H]2CN=CN21	76.2	21.3
C[C@@]1(CN)[C@H]2C=NCN21	77.2	22.7
C#C.C/C(CN)=N\C=N	84.5	59.8
C=N.CC1C=CNC=N1	100.0	25.9


# C[C@@H]1ON[C@@H](Br)O1
Br.CC1OC=NO1	19.9	4.8
CC=O.O=CNBr	42.4	-8.3
C=COC(Br)NO	70.0	18.1


# CC(C)C(=S)CC#CO
CC(C)C1(S)CC1=C=O	25.3	-12.8
CC(C)C(=S)CC=C=O	61.2	-30.3
CC(C)=C(S)CC#CO	62.2	1.8


# CC1(F)C=C(N)CO1
Cc1cc(N)co1.F	38.7	7.2
CC1=CC(N)(F)CO1	39.6	2.4
C=C(N)C(F)C(C)=O	72.2	6.5
C=C(F)/C=C(/N)CO	73.8	19.3
C.Nc1coc(F)c1	81.8	20.8
C/C(F)=C/C(=N)CO	110.8	13.3


# CCSOC(=O)C(C)C
CC(C)C(=O)O.CC=S	40.6	2.1
C=C.CC(C)C(=O)OS	78.2	29.2
CCSOC(O)=C(C)C	78.7	23.2


# CO/C=C(/CCl)OC
C=C(OC)C(Cl)OC	37.0	-2.8
CO.COC=C=CCl	77.3	30.0


# CC1(SS)CO1.O=C(S)CCO
CC1(SSC(=O)CCO)CO1.S	36.2	-2.8


# F/C=C1/COC2CON1C2
OC/C(=C/F)N1CC=CO1	70.0	4.5
OC/C(=C/F)N1C=CCO1	77.2	4.6